Calculated reactions, lowest barriers found (electronic energies, gas phase; products apart; closed-shell steps only; from a machine-learned potential)

Reactions of CC1CCCP(C)C1
- CC1CC2C[PH]2(C)C1: barrier 79.0 ± 0.6 kcal/mol   ΔE 60.0 ± 0.6 kcal/mol

Reactions of CCCCC1=NCC=NC1
- C=CN=C.CCCCC#N: barrier 53.8 ± 0.7 kcal/mol   ΔE 23.2 ± 0.7 kcal/mol
- CCCC[C@@H]1C=N[C@H]2CN21: barrier 53.9 ± 0.7 kcal/mol   ΔE 18.0 ± 0.7 kcal/mol
- CCCCC12CN1CC=N2: barrier 63.0 ± 0.7 kcal/mol   ΔE 15.8 ± 0.7 kcal/mol
- CCCC[C@@H]1C=N[C@@H]2CN12: barrier 68.0 ± 0.7 kcal/mol   ΔE 19.4 ± 0.7 kcal/mol
- CCCCC1=NC[C]NC1: barrier 79.8 ± 0.7 kcal/mol   ΔE 35.4 ± 0.7 kcal/mol
- CCCCC#[N+][CH-]/C=N\C: barrier 99.9 ± 0.7 kcal/mol   ΔE 46.5 ± 0.7 kcal/mol
- C#[N+][CH-]/C(CCCC)=N\C: barrier 101.7 ± 0.7 kcal/mol   ΔE 47.2 ± 0.7 kcal/mol

Reactions of CN1OCCC1([SiH3])S
- C[NH+]1OCCC1([SiH3])[S-]: barrier 24.9 ± 0.6 kcal/mol   ΔE 15.2 ± 0.6 kcal/mol
- C=C(S)N(C)[SiH3].C=O: barrier 47.1 ± 0.6 kcal/mol   ΔE -17.6 ± 0.6 kcal/mol
- C=NC([SiH3])(S)CCO: barrier 55.0 ± 2.1 kcal/mol   ΔE -24.7 ± 0.6 kcal/mol

Reactions of C[C@@H](CO)[C@@]1(N)CN1
- CC(CO)C(=N)CN: barrier 49.0 ± 0.6 kcal/mol   ΔE -13.8 ± 0.6 kcal/mol
- C/N=C(/N)C(C)CO: barrier 68.4 ± 0.6 kcal/mol   ΔE -15.8 ± 0.6 kcal/mol